Calculated reactions, lowest barriers found (gas phase, electronic energies; products apart; closed-shell steps only; from a machine-learned potential)

C=C(C)OC(C)(CC)COC
  C/C=C(/C)COC.CC(C)=O   energy change 3 ± 2 kJ/mol   barrier 174 ± 2 kJ/mol
  C=C(CC)COC.CC(C)=O   energy change 6 ± 2 kJ/mol   barrier 175 ± 2 kJ/mol
  CC[C@]1(C)COCC[C@@H](C)O1   energy change -82 ± 2 kJ/mol   barrier 418 ± 2 kJ/mol


CC1CC(CCl)=N1
  C=C(CCl)/N=C/C   energy change -20 ± 2 kJ/mol   barrier 142 ± 2 kJ/mol
  C=C1CC(C)=N1.Cl   energy change 66 ± 2 kJ/mol   barrier 274 ± 2 kJ/mol
  CC1C/C(=C\Cl)N1   energy change 17 ± 2 kJ/mol   barrier 299 ± 2 kJ/mol
  C=CC.N#CCCl   energy change 26 ± 2 kJ/mol   barrier 308 ± 2 kJ/mol


CC1=CC(=O)OC1(C)F
  C=C1OC(=O)C=C1C.F   energy change 64 ± 3 kJ/mol   barrier 244 ± 3 kJ/mol
  CC(C)(C=C=O)C(=O)F   energy change 78 ± 3 kJ/mol   barrier 279 ± 3 kJ/mol
  C=C(F)/C(C)=C\C(=O)O   energy change 93 ± 3 kJ/mol   barrier 316 ± 3 kJ/mol
  CC1=C=C(O)OC1(C)F   energy change 265 ± 3 kJ/mol   barrier 345 ± 3 kJ/mol
  C=C1C=C(O)OC1(C)F   energy change 99 ± 3 kJ/mol   barrier 472 ± 3 kJ/mol


CO[SiH2]C(C)(O)F
  CO[Si@H]1O[C@]1(C)F.[H][H]   energy change 85 ± 2 kJ/mol   barrier 264 ± 2 kJ/mol
  CO/[SiH]=C(\C)O.F   energy change 173 ± 2 kJ/mol   barrier 275 ± 2 kJ/mol
  C.CO[SiH2]C(=O)F   energy change 6 ± 2 kJ/mol   barrier 370 ± 9 kJ/mol


C[C@H]1CP(Br)[C@@H]1C(=O)F
  Br.CC1CP=C1C(=O)F   energy change 161 ± 3 kJ/mol   barrier 246 ± 3 kJ/mol
  C=CCP(Br)/C=C(/O)F   energy change 109 ± 3 kJ/mol   barrier 268 ± 3 kJ/mol
  CC1CP(Br)/C1=C(\O)F   energy change 93 ± 3 kJ/mol   barrier 300 ± 3 kJ/mol


CC(=N)[N+]1([SiH2]N(C)C)[BH2-]S1
  CC(=N)N(BS)[SiH2]N(C)C   energy change -185 ± 3 kJ/mol   barrier 178 ± 9 kJ/mol
  CC=N.CN(C)[SiH2]N1BS1   energy change 69 ± 3 kJ/mol   barrier 233 ± 3 kJ/mol
  C=C=N.CN(C)[SiH2]N1[BH2-][SH+]1   energy change 199 ± 3 kJ/mol   barrier 257 ± 3 kJ/mol
  C.CN(C)[SiH2][N+]1(C#N)[BH2-]S1   energy change 94 ± 3 kJ/mol   barrier 444 ± 3 kJ/mol


CC(C)CC(Cl)CO
  CC(C)C/C=C/O.Cl   energy change 67 ± 2 kJ/mol   barrier 239 ± 2 kJ/mol
  CC(C)/C=C/CO.Cl   energy change 81 ± 2 kJ/mol   barrier 243 ± 2 kJ/mol
  C=C(Cl)CC(C)C.O   energy change 45 ± 2 kJ/mol   barrier 313 ± 2 kJ/mol
  C=O.CC(C)CCCl   energy change 85 ± 2 kJ/mol   barrier 413 ± 2 kJ/mol


C=C=NOOCC
  CCOOCC#N   energy change -227 ± 2 kJ/mol   barrier 40 ± 9 kJ/mol
  C=CN=O.CC=O   energy change -208 ± 2 kJ/mol   barrier 116 ± 2 kJ/mol